Computed reactions and their energies (gas phase, electronic energies; products apart; closed-shell steps only; machine-learned potential, ±1 kcal/mol)

Start: O=S(=O)(OCB(O)O)c1ccccc1

| product | reaction energy (kcal/mol) |
|---|---|
| O=S1(O)=C2C=CC=CC2OB(O)CO1 | +66.6 |

* * *

Start: CS(=O)COS(=O)(=O)c1ccccc1

| product | reaction energy (kcal/mol) |
|---|---|
| C[S+](O)[CH-]OS(=O)(=O)c1ccccc1 | +27.0 |

* * *

Start: COS(=O)(=O)c1cccc(CO)c1

| product | reaction energy (kcal/mol) |
|---|---|
| C=O.O=S(=O)=C1C=C(CO)C=CC1 | +67.0 |

* * *

Start: COS(=O)(=O)c1cccc(S(C)=O)c1

| product | reaction energy (kcal/mol) |
|---|---|
| [CH2-][S+](O)c1cccc(S(=O)(=O)OC)c1 | +30.7 |
| CS(=O)C1=CC2=S(=O)(O)OCC2C=C1 | +59.4 |